Calculated relative energies of isomers, kcal/mol (gas phase, no zero-point energy; best shapes found; ±0.8 kcal/mol)

| isomer | energy |
|---|---|
| CCB(OC)C1(Cl)C[SiH2]ON1 | 0 |
| CCB(OC)O/N=C(/Cl)C[SiH3] | 1 |
| CCB(OC)/C(Cl)=[N+](\[O-])[SiH2]C | 19 |
| CC[B-]1(OC)O[NH+]2[SiH2]CC21Cl | 31 |
| CCB(OC)C(Cl)(C[SiH3])N=O | 43 |
| CCB(OC)/C(C[SiH3])=[N+](\[O-])Cl | 58 |
| C=[O+][BH-](CC)C(Cl)(C[SiH3])N=O | 89 |